Easiest reactions found, calculated (electronic energies, gas phase; products apart; machine-learned potential, ±0.7 kcal/mol)

reactant: CCC(=C=C(C)CO)CN
product: C=O.CC#CC(CC)CN
barrier: 43.9 kcal/mol
reaction energy: 19.3 kcal/mol

reactant: CCC(=C=C(C)CO)CN
product: CC1(CO)C=C(CN)CC1
barrier: 102.8 kcal/mol
reaction energy: -27.6 kcal/mol